Calculated relative energies of isomers, eV (gas phase, electronic energies; best shapes found; from a machine-learned potential, ±0.09 eV)

| isomer | energy |
|---|---|
| NCC1CNSN1 | 0.00 |
| NCC(CN)=NS | 0.05 |
| NCC(CN)N=S | 0.82 |